Addition, calculated (gas phase, no zero-point energy; relative to the pair in contact; closed-shell steps only)

(reaction energy, barrier; kcal/mol)
- C=C=COC(F)(F)F.[Br-] → [CH2-]/C(Br)=C\OC(F)(F)F: 22.4 ± 0.8, 24.1 ± 0.9
- C=C=CC.[CH2-]C#N → C=[C-]C(C)CC#N: -9.1 ± 0.5, 14.5 ± 0.5
- C=C=CC(F)F.[Cl-] → [CH2-]/C(Cl)=C\C(F)F: 14.8 ± 0.5, 17.7 ± 0.5
- C=C=CCC#N.CC#[O+] → N#CC/C=C/CCC#[O+]: -16.4 ± 0.6, 55.9 ± 0.6
- C=C=CS(C)=O.C[S-] → C=C(/C=S(/C)[O-])SC: -16.4 ± 0.6, 6.4 ± 0.6
- C=C=CSC.[Br-] → [CH2-]/C(Br)=C\SC: 25.0 ± 0.6, 27.0 ± 0.6
- C=C=Cc1ccc(Cl)cc1.[Br-] → C=C(Br)[CH-]c1ccc(Cl)cc1: 16.6 ± 0.8, 17.9 ± 0.8
- C=C=COC.[F-] → C=[C-]C(F)OC: 7.5 ± 0.4, 11.3 ± 0.4
- C=C=CSC.C=[NH2+] → C=C(/C=[S+]\C)CN: -26.6 ± 0.5, 0.6 ± 0.5
- C=C=CCl.C=[O+]C → [CH2+]/C(=C/Cl)COC: -24.1 ± 0.5, 2.5 ± 0.5